Loss of water, calculated reaction energy and barrier (gas phase, electronic energies; products apart, ions in contact; closed-shell steps only; machine-learned potential)

(reaction energy, barrier; eV)
- C=C[C@@H](C)[C@@](C)(N)O → C=C/C(C)=C(/C)N.O: +0.52 ± 0.02, 2.49 ± 0.02
- CCC(O)ON(C)C(C)(O)O → CCC(O)ON(C)C(C)=O.O: +0.15 ± 0.03, 2.07 ± 0.03
- CC=C=CC(C)(O)NC → CC=C=C/C(C)=N/C.O: +0.35 ± 0.03, 2.07 ± 0.03
- CSC(=O)NC(C)CO → C=C(C)NC(=O)SC.O: +0.46 ± 0.03, 3.04 ± 0.03
- OCC1C=CC(c2ccc(C(F)(F)F)cc2)=[NH+]1 → FC(F)(F)c1ccc(C2=[N+]3CC3C=C2)cc1.O: +1.62 ± 0.05, 2.92 ± 0.05
- OCCc1ccc[nH]1 → C=Cc1ccc[nH]1.O: +0.44 ± 0.02, 3.07 ± 0.02
- C=CSC(O)(CPCP)ON → C=CS/C(=C\PCP)ON.O: +0.86 ± 0.03, 3.26 ± 0.03
- C[C@@H]1ON[C@@H]1O → CC1C=NO1.O: +0.30 ± 0.02, 2.58 ± 0.02
- C=CC1=CC1(O)O → C=CC1=CC1=O.O: +0.05 ± 0.01, 1.81 ± 0.01
- N=C(N=O)C(O)(P)CN → N=C(N=O)C(=P)CN.O: +0.45 ± 0.09, 2.31 ± 0.09
- NC[C@@]1(O)CO[C@@H](Cl)N1 → NCC1=NC(Cl)OC1.O: +0.52 ± 0.03, 2.45 ± 0.03
- C=NCC(C)C(=C)N(C)O → C=NCC(C)C(=C)N=C.O: -0.89 ± 0.03, 2.81 ± 0.03
- O=C(O)Cc1ccc(-c2ccncc2)[nH]1 → O.O=C=Cc1ccc(-c2ccncc2)[nH]1: +1.66 ± 0.05, 3.32 ± 0.05
- C[C@@H]1C=C([C@H](C)O)O1 → C=CC1=CC(C)O1.O: +0.49 ± 0.01, 3.05 ± 0.01
- CP1CC(O)C1 → CP1C=CC1.O: +0.65 ± 0.02, 3.03 ± 0.02